[R]c1ccccn1 with hydrogen fluoride (addition): calculated barriers against R (gas phase, no zero-point energy; relative to separate molecules; lowest routes found; machine-learned potential, ±0.7 kcal/mol)

R = formyl: F.O=Cc1ccccn1 → O=CC1=CC=CC(F)N1

| R | barrier (kcal/mol) | reaction energy (kcal/mol) |
|---|---|---|
| isopropyl | 30.3 | +9.5 |
| cyclobutyl | 31.8 | +9.4 |
| vinyl | 31.8 | +8.6 |
| H | 32.0 | +9.2 |
| 2-thienyl | 33.5 | +10.5 |
| 4-pyridyl | 34.3 | +9.4 |
| fluoromethyl | 34.6 | +9.8 |
| methylsulfinyl | 34.6 | +9.2 |
| dihydroxyboryl | 35.8 | +9.8 |
| formyl | 36.4 | +5.9 |